Computed reactions and their energies (gas phase, no zero-point energy; products apart; closed-shell steps only; ±0.03 eV)

Reactions of ClCc1cccc(Cl)c1

| product | reaction energy (eV) | kind |
|---|---|---|
| C=C1C=CC(Cl)C(Cl)=C1 | 1.12 | [1,5] shift of a group |
| ClCC1=C=CC=C(Cl)C1 | 3.24 |  |

Reactions of COC(=O)c1cccc(CCl)c1

| product | reaction energy (eV) | kind |
|---|---|---|
| C=C1C=CC(Cl)C(C(=O)OC)=C1 | 1.14 | [1,5] shift of a group |
| C=O.O=C=C1C=CC=C(CCl)C1 | 2.93 | loss of formaldehyde |
| C=O.O[C]c1cccc(CCl)c1 | 3.90 | loss of formaldehyde |

Reactions of COCc1cccc(CCl)c1

| product | reaction energy (eV) | kind |
|---|---|---|
| C=C1C=C(CCl)C=CC1.C=O | 1.68 | loss of formaldehyde |
| C.O=Cc1cccc(CCl)c1 | -0.19 | loss of methane |
| ClCC1=CCC=C2COCC12 | 0.69 |  |

Reactions of Cc1cccc(CCl)c1

| product | reaction energy (eV) | kind |
|---|---|---|
| ClCC1=C[C@H]2C[C@H]2C=C1 | 1.60 |  |
| CC1=C/C(=C/Cl)C=CC1 | 1.07 | [1,5] hydrogen shift |
| C=C1C=CCC(CCl)=C1 | 1.13 | [1,5] hydrogen shift |
| CC1=C=C(CCl)C=CC1 | 3.21 |  |